Calculated reactions, lowest barriers found (electronic energies, gas phase; relative to separate molecules; products apart, ions in contact; closed-shell steps only)

Reactions of CC(=O)CC[C@@H](O)[C@H](O)CN

| product | barrier (kcal/mol) | reaction energy (kcal/mol) | kind |
|---|---|---|---|
| C[C@@]1(O)CC[C@H]([C@H](O)CN)O1 | 41.9 ± 0.8 | -2.7 ± 0.8 |  |
| CC(=O)CCC(O)/C=C/N.O | 75.8 ± 0.8 | 13.2 ± 0.8 | loss of water |
| C.NC[C@@H](O)[C@H]1CCC(=O)O1 | 79.6 ± 0.8 | -4.4 ± 0.8 | loss of methane |
| CC(=O)C/C=C/C(O)CN.O | 80.2 ± 0.8 | 19.0 ± 0.8 | loss of water |
| CC(=O)CC/C=C(/O)CN.O | 80.5 ± 0.8 | 14.2 ± 0.8 | loss of water |
| CCC(C)=O.NCC(O)C=O | 93.7 ± 0.8 | 18.0 ± 0.8 |  |
| CC(=O)CCC=O.NCCO | 102.8 ± 0.8 | 19.1 ± 0.8 |  |

Reactions of CP(C)CC(O)CO

| product | barrier (kcal/mol) | reaction energy (kcal/mol) | kind |
|---|---|---|---|
| CP(C)/C=C/CO.O | 66.7 ± 0.6 | 14.9 ± 0.6 | loss of water |
| CP(C)/C=C\CO.O | 68.0 ± 0.6 | 15.8 ± 0.6 | loss of water |
| CP(C)C/C=C\O.O | 73.6 ± 0.6 | 9.4 ± 0.6 | loss of water |
| C=C(O)CP(C)C.O | 77.2 ± 0.6 | 7.4 ± 0.6 | loss of water |
| CO.CP(C)CC=O | 85.0 ± 0.6 | 16.9 ± 0.6 | loss of methanol |
| CP(C)C.O=CCO | 89.5 ± 0.6 | 13.6 ± 0.6 |  |
| CC(CO)OP(C)C | 94.1 ± 0.6 | -10.7 ± 0.6 |  |

Reactions of CB(CBr)NS.CCN=C=S

| product | barrier (kcal/mol) | reaction energy (kcal/mol) | kind |
|---|---|---|---|
| CCN(B(C)NS)C(=S)CBr | 39.1 ± 0.8 | -24.4 ± 0.8 |  |
| CC/N=C(/S)SNB(C)CBr | 40.7 ± 0.8 | -5.6 ± 0.8 | addition |
| CC/N=C(\Br)SCB(C)NS | 46.7 ± 0.8 | -2.5 ± 0.8 |  |
| CB(CBr)[NH+]=S.CC/N=C\[S-] | 50.7 ± 2.1 | 49.2 ± 2.1 | hydrogen transfer between molecules |
| CCNC(=S)N(S)B(C)CBr | 51.6 ± 0.8 | -11.8 ± 0.8 | addition |

Reactions of C=C/C(CCl)=C(/C)[SiH3]

| product | barrier (kcal/mol) | reaction energy (kcal/mol) | kind |
|---|---|---|---|
| CC1([SiH3])CC=C1CCl | 37.4 ± 0.6 | 6.9 ± 0.6 | ring closure (ring of 4) |
| CC1[SiH2]CC=C1CCl | 60.5 ± 0.6 | -24.4 ± 0.6 |  |
| C=CC(=C)C(C)=[SiH2].Cl | 62.1 ± 0.6 | 34.0 ± 0.6 | loss of hydrogen chloride |
| C=C([SiH3])/C(=C/C)CCl | 86.2 ± 0.6 | -1.7 ± 0.6 | [1,5] hydrogen shift |

Reactions of CC(F)C1=CCC1=C=O

| product | barrier (kcal/mol) | reaction energy (kcal/mol) | kind |
|---|---|---|---|
| C=CC(=C=C=O)C(C)F | 36.9 ± 0.7 | 0.4 ± 0.6 | ring opening |
| C=CC1=CCC1=C=O.F | 62.9 ± 0.6 | 11.0 ± 0.6 | loss of hydrogen fluoride |
| CC(F)C1=CC=C1C=O | 71.1 ± 0.7 | 27.2 ± 0.6 | [1,3] hydrogen shift |
| C[C@@H](F)[C@@]12C=C[C@@H]1C2=O | 71.9 ± 0.6 | 21.4 ± 0.7 |  |
| C/C=C1/C=CC1=C=O.F | 75.9 ± 0.6 | 13.3 ± 0.6 | loss of hydrogen fluoride |
| O=C=C1CC[C@@]12C[C@H]2F | 79.6 ± 2.1 | 11.3 ± 0.6 |  |

Reactions of C=CN1[C@@H](F)C[C@]1(C)C=N

| product | barrier (kcal/mol) | reaction energy (kcal/mol) | kind |
|---|---|---|---|
| C/C1=C/NC/C=N\C(F)C1 | 33.1 ± 0.7 | -8.7 ± 0.7 | [3,3] sigmatropic shift |
| C/C1=C/NC/C=N/C(F)C1 | 35.1 ± 0.8 | 3.2 ± 0.7 | [3,3] sigmatropic shift |
| C/C1=C\NC/C=N/C(F)C1 | 38.8 ± 0.7 | 18.9 ± 0.7 | [3,3] sigmatropic shift |
| C[C@]1(C=N)C[C@H](F)CC=N1 | 71.9 ± 2.1 | -24.5 ± 0.7 | [1,3] shift of a group |

Reactions of COc1ccc(CC(O)CO)cc1

| product | barrier (kcal/mol) | reaction energy (kcal/mol) | kind |
|---|---|---|---|
| COc1ccc(C)cc1.O=CCO | 88.0 ± 0.5 | 16.2 ± 0.5 |  |
| C=O.COc1ccc(CCO)cc1 | 107.8 ± 0.5 | 23.4 ± 0.5 | loss of formaldehyde |

Reactions of C=C(C)C(C)(F)S

| product | barrier (kcal/mol) | reaction energy (kcal/mol) | kind |
|---|---|---|---|
| C=C(C)C(C)=S.F | 43.8 ± 0.5 | 7.6 ± 0.5 | loss of hydrogen fluoride |
| CC1(C)SC1(C)F | 49.9 ± 0.5 | -4.7 ± 0.5 |  |
| C=C(C)C(=C)S.F | 58.0 ± 0.5 | 13.0 ± 0.5 | loss of hydrogen fluoride |
| C[C@@H]1CS[C@]1(C)F | 62.1 ± 2.1 | -4.6 ± 0.5 |  |
| C=C(C)C(=C)F.S | 63.7 ± 2.1 | 19.0 ± 0.5 | loss of hydrogen sulfide |